Loss of acetylene: 4 computed examples (electronic energies, gas phase; products apart; closed-shell steps only; ±0.02 eV)

reaction energy in eV
C=CO/C(=C\S)[SiH](C)C → C#C.C[SiH](C)C(=O)CS: +1.21
C=CO/C(=C/CC)OC → C#C.CCCC(=O)OC: +0.07
C=CC(N)C#CN → C#C.NC=C=CN: +1.43
C#CP(CC)N=C → C#C.C=N/P=C\C: +1.41